Calculated reactions, lowest barriers found (electronic energies, gas phase; products apart; closed-shell steps only; machine-learned potential)

# CC(C)(CN)CCl
* CCC(C)(Cl)CN, reaction energy -7 ± 2 kJ/mol, barrier 274 ± 2 kJ/mol
* CC(C)=CCl.[CH2-][NH3+], reaction energy 376 ± 2 kJ/mol, barrier 368 ± 2 kJ/mol
* C=N.CC(C)CCl, reaction energy 100 ± 2 kJ/mol, barrier 440 ± 2 kJ/mol
* CC(C)(N)CCCl, reaction energy 0 ± 2 kJ/mol, barrier 486 ± 2 kJ/mol

# C=C1CNCN1C(C)CC
* C=NC/C(C)=N/C(C)CC, reaction energy 28 ± 3 kJ/mol, barrier 264 ± 3 kJ/mol
* C=C1CNCN1.C=CCC, reaction energy 95 ± 3 kJ/mol, barrier 320 ± 3 kJ/mol
* C=C(C)N(C=N)C(C)CC, reaction energy -6 ± 3 kJ/mol, barrier 323 ± 9 kJ/mol

# C=C(OCC)C(C)CS
* C/C=C(/C)OCC.C=S, reaction energy 129 ± 3 kJ/mol, barrier 156 ± 3 kJ/mol
* C/C=C(\C)OCC.C=S, reaction energy 121 ± 3 kJ/mol, barrier 159 ± 3 kJ/mol
* C=C.CC(=O)C(C)CS, reaction energy 32 ± 3 kJ/mol, barrier 213 ± 3 kJ/mol
* C=C.C=C(O)C(C)CS, reaction energy 81 ± 3 kJ/mol, barrier 309 ± 3 kJ/mol
* C=C(CC)OCC.C=S, reaction energy 118 ± 3 kJ/mol, barrier 339 ± 3 kJ/mol
* C#CC(C)CS.CCO, reaction energy 149 ± 3 kJ/mol, barrier 356 ± 3 kJ/mol

# C=CC(N)(F)N=C
* C=CC(=N)N=C.F, reaction energy 44 ± 2 kJ/mol, barrier 157 ± 2 kJ/mol
* C=C/C(N)=N\CF, reaction energy -23 ± 2 kJ/mol, barrier 171 ± 2 kJ/mol
* C#N.C/C=C(/N)F, reaction energy 21 ± 2 kJ/mol, barrier 199 ± 2 kJ/mol
* C#N.C/C=C(\N)F, reaction energy 22 ± 2 kJ/mol, barrier 199 ± 2 kJ/mol
* C=CC(=N)F.C=N, reaction energy 61 ± 2 kJ/mol, barrier 268 ± 2 kJ/mol
* C#C.C/N=C(/N)F, reaction energy 122 ± 2 kJ/mol, barrier 284 ± 2 kJ/mol

# CC[C@]1(OP)C[C@@H]1C
* CC/C=C(\CC)OP, reaction energy -34 ± 2 kJ/mol, barrier 300 ± 9 kJ/mol
* C=CCC(CC)OP, reaction energy -19 ± 2 kJ/mol, barrier 325 ± 9 kJ/mol
* C=C(OP)C(C)CC, reaction energy -34 ± 2 kJ/mol, barrier 396 ± 9 kJ/mol

# C[C@]1(O)CSN[C@@H](S)C1
* C[C@]1(O)CS[NH2+][C@@H]([S-])C1, reaction energy 87 ± 3 kJ/mol, barrier 136 ± 3 kJ/mol
* CC1(O)CC=NSC1.S, reaction energy 49 ± 3 kJ/mol, barrier 200 ± 3 kJ/mol
* C=S.CC(=O)CC(N)S, reaction energy 97 ± 3 kJ/mol, barrier 230 ± 3 kJ/mol
* C[C@](O)(C=S)C[C@@H](N)S, reaction energy 38 ± 3 kJ/mol, barrier 281 ± 3 kJ/mol
* CC1=CSNC(S)C1.O, reaction energy 57 ± 3 kJ/mol, barrier 307 ± 3 kJ/mol
* CC1=CC(S)NSC1.O, reaction energy 64 ± 3 kJ/mol, barrier 312 ± 3 kJ/mol
* C=C1CSNC(S)C1.O, reaction energy 68 ± 3 kJ/mol, barrier 319 ± 3 kJ/mol